Easiest reactions found, calculated (gas phase, electronic energies; products apart; closed-shell steps only)

Reactions of CSSC(=O)C1BC1
  C=S.OC(=S)C1BC1   activation energy 52.6 ± 0.6 kcal/mol, ΔE = 34.8 ± 0.6 kcal/mol

Reactions of CC1CNCN(C)O1
  C/N=C/NCC(C)O   activation energy 58.2 ± 2.1 kcal/mol, ΔE = -34.3 ± 0.6 kcal/mol
  C=NCNCC(C)O   activation energy 60.8 ± 0.6 kcal/mol, ΔE = -18.9 ± 0.6 kcal/mol
  C=NCC(C)ONC   activation energy 65.5 ± 2.1 kcal/mol, ΔE = 17.0 ± 0.6 kcal/mol
  C/C=C/NCN(C)O   activation energy 79.9 ± 0.6 kcal/mol, ΔE = 11.2 ± 0.6 kcal/mol